[2+2] cycloaddition, calculated (gas phase, electronic energies; relative to the pair in contact; ±0.6 kcal/mol)

(barrier, reaction energy; kcal/mol)
- C=[NH2+].O=C=NCF → O=C1[NH2+]CN1CF: 7.7, 0.5
- C=[NH2+].O=C=NCC(F)(F)F → O=C1[NH2+]CN1CC(F)(F)F: 14.1, 6.1
- CC#CCN=C=O.CC#[O+] → CC1=[O+]C(C)=C1CN=C=O: 17.9, 1.4
- CN=C=O.[C-]#N → C/N=C1\N=[C-]O1: 47.1, 46.2